Calculated relative energies of isomers, eV (gas phase, no zero-point energy; best shapes found; machine-learned potential, ±0.02 eV)

isomer,energy
CN1[C]CCC1(C)C,0.00
C#CN(C)C(C)(C)C,0.44
CN1C=C1C(C)(C)C,1.60

isomer,energy
CC#CC(/N=C/C)=N\CC,0.00
CC#CC1=NC(C)N1CC,0.38
CC=C=C=NC(C)/N=C/C,0.51
C=C=C=C1[N-]C(C)[NH+]1CC,2.31

isomer,energy
C=C(C)C(=N)NC=O,0.00
C=C1CC(O)NC1=N,0.09
CC1COC=NC1=N,0.11
C=C(C)/C(N)=N\C=O,0.21
C=C(C)C(=N)/N=C/O,0.54
CC1(C)N/C1=N\C=O,1.37

isomer,energy
CC(C)=CC1=C(C)CCC1,0.00
C=C(C)/C=C1/CCCC1C,0.26
C=C1CCC/C1=C/C(C)C,0.29